Computed barriers and reaction energies (electronic energies, gas phase; reactants and products apart; ±0.6 kcal/mol)

C[Si](C)(Cl)C[CH:1]1C[O:2]1.[FH:3] → C[Si](C)(Cl)C[CH:1](C[OH:2])[F:3] (two become one): broken C1–O2, F3–H4; formed C1–F3, O2–H4; Ea = 29.3 kcal/mol, ΔE = -26.0 kcal/mol

C[Si:1](Cl)(CC1CO1)[CH3:2].[FH:3] → C[Si@:1](Cl)(C[C@H]1CO1)[F:3].[CH4:2] (exchange): broken Si1–C2, F3–H4; formed Si1–F3, C2–H4; Ea = 35.8 kcal/mol, ΔE = -35.9 kcal/mol

C[Si](C)(Cl)CC1[CH2:1][O:2]1.[FH:3] → C[Si](C)(Cl)CC([CH2:1][F:3])[OH:2] (two become one): broken C1–O2, F3–H4; formed C1–F3, O2–H4; Ea = 45.4 kcal/mol, ΔE = -26.1 kcal/mol